Calculated relative energies of isomers, kcal/mol (electronic energies, gas phase; best shapes found; from a machine-learned potential, ±0.7 kcal/mol)

| isomer | energy |
|---|---|
| O=C1O[C@@H]2CC(Cl)=C2[C@@H]1Cl | 0.0 |
| C/C(Cl)=C(\C=O)C(Cl)=C=O | 2.2 |
| C=C(Cl)/C(=C/O)C(Cl)=C=O | 9.7 |
| O=C/C(Cl)=C1\C(Cl)=CC1O | 12.5 |
| O=CCC(Cl)=C=C(Cl)C=O | 14.9 |
| O=C=C(Cl)C1=C(Cl)CC1O | 17.2 |
| O[C]/C(Cl)=C1\C(Cl)=CC1O | 58.7 |